Loss of hydrogen: 6 computed examples (gas phase, electronic energies; products apart, ions in contact; closed-shell steps only; from a machine-learned potential)

reaction energy in kcal/mol
C=C(O)/N=C/C1(C)[BH2-][SH+]1>>C=C(O)/N=C/C1(C)BS1.[H][H]  15.1 ± 0.6
C=[O+]CC(=C)C>>C=C1CC=[O+]C1.[H][H]  8.0 ± 0.2
C/C=C(\O)C(N)CC>>C=CC(=O)C(N)CC.[H][H]  29.5 ± 0.6
BN(O)C(C)N>>CC(N)N1BO1.[H][H]  25.5 ± 0.4
CP(C)[SiH2]Cl>>CP1C[SiH]1Cl.[H][H]  36.7 ± 0.4
C=C(S)[SiH2]C>>C=[SiH]C(=C)S.[H][H]  56.2 ± 0.4